Calculated relative energies of isomers, kJ/mol (gas phase, electronic energies; best shapes found; ±3 kJ/mol)

C=C/C(N=O)=C(/N)NN < C=CC1(C(=N)NN)NO1 < C[C@@H]1N2O[C@]12C(=N)NN
0, 44, 112

---

CB(C)NCCC(N)=O < C[BH-](C)/[NH+]=C/CC(N)=O < C[BH-](C)/[NH+]=C/CC(=N)O < C[BH-](C)[N+]1=CCC1(N)O
0, 156, 211, 278